[1,2] shift of a group, calculated (electronic energies, gas phase; closed-shell steps only; from a machine-learned potential)

barrier, reaction energy in kJ/mol
OCC(CP)SBr>>OC[S+](Br)[CH-]CP  272 ± 2  96 ± 2
CCc1c[n+](C)[c-]n1C>>CCC1=CN(C)/C1=N/C  376 ± 3  92 ± 3
CB([SiH3])C(=O)F>>C[B-](F)([SiH3])C#[O+]  19 ± 2  -114 ± 2
N#C/C(Cl)=C\O>>[C-]#[N+]/C(Cl)=C\O  240 ± 2  98 ± 2
CN=C=C(Br)NC>>C/N=C(\Br)[C]NC  91 ± 2  29 ± 2
C/[O+]=C\C#N>>[C-]#[N+]/C=[O+]\C  209 ± 2  44 ± 1
CN1C[C@]12C(=O)[C@@H]2N=O>>CN1CC12C=[N+]([O-])C2=O  21 ± 3  -143 ± 3
CC/C(=N/OCl)C(C)CC>>CC/C(C(C)CC)=[N+](/[O-])Cl  108 ± 9  -52 ± 3
C=C1CNOC(C)C1>>C=C1CC(C)[NH+]([O-])C1  250 ± 9  63 ± 2
CCC(S)ON=S>>CCC(S)OS#N  157 ± 9  -95 ± 2